Computed reactions, easiest found (gas phase, electronic energies; products apart; machine-learned potential, ±0.7 kcal/mol)

reaction, reaction energy, barrier (kcal/mol)
COB1C[C@@H](N)[C@]1(O)CF>>C=C(O)C(N)CB(F)OC  -55  24
COB1C[C@@H](N)[C@]1(O)CF>>C=CC(O)(CF)B(N)OC  -38  37
COB1C[C@@H](N)[C@]1(O)CF>>CO[B-]1=C[C@@H]([NH3+])[C@]1(O)CF  32  51
COB1C[C@@H](N)[C@]1(O)CF>>COBCC(N)/C(O)=C\F  2  54
COB1C[C@@H](N)[C@]1(O)CF>>COB1C[C@@H](N)C[C@]1(O)F  -25  65
COB1C[C@@H](N)[C@]1(O)CF>>COB1CC(N)/C1=C\F.O  11  75